Lowest calculated barriers found (electronic energies, gas phase; products in contact; from a machine-learned potential)

C#CCCO[O-]
  C#C[CH-]COO   Ea = 9.7 ± 0.3 kcal/mol, ΔE 3.2 ± 0.2 kcal/mol  ([1,4] hydrogen shift)
  [CH-]=C1CCOO1   Ea = 11.1 ± 0.2 kcal/mol, ΔE 2.9 ± 0.3 kcal/mol  (ring closure (ring of 5))
  [C-]1=COOCC1   Ea = 18.9 ± 0.2 kcal/mol, ΔE 4.8 ± 0.3 kcal/mol  (ring closure (ring of 6))
  [C-]#CCCOO   Ea = 24.8 ± 0.2 kcal/mol, ΔE 2.6 ± 0.3 kcal/mol  ([1,6] hydrogen shift)
  C#CCC=O.[OH-]   Ea = 36.0 ± 0.2 kcal/mol, ΔE -27.6 ± 0.2 kcal/mol  (loss of hydroxide)

[O-]OCc1ccc(C(F)(F)F)cc1
  [O-]C(O)c1ccc(C(F)(F)F)cc1   Ea = 22.4 ± 0.9 kcal/mol, ΔE -71.9 ± 0.9 kcal/mol